Computed reactions, easiest found (gas phase, electronic energies; products apart; ±0.6 kcal/mol)

**CON(C)C1=CCC=C1C**

| product | barrier (kcal/mol) | reaction energy (kcal/mol) |
|---|---|---|
| C/N=C1\CCC=C1C.C=O | 30 | -26 |
| CON(C)C1=C(C)CC=C1 | 32 | 2 |
| CON(C)C1=C(C)C=CC1 | 33 | 2 |
| CC1=C2C(CC1)CON2C | 78 | -9 |


**NC[C@@]1(O)S[C@@H]1S**

| product | barrier (kcal/mol) | reaction energy (kcal/mol) |
|---|---|---|
| NCC(=O)C(S)S | 27 | -5 |
| NCC(O)(S)C=S | 31 | 2 |
| NCC(O)=C(S)S | 42 | -1 |
| NCC(O)C(=S)S | 43 | -5 |